Retro-[2+2] cycloaddition: 15 computed examples (gas phase, electronic energies; products apart; closed-shell steps only; from a machine-learned potential)

(barrier, reaction energy; kJ/mol)
N#C[C@@H]1C(=O)N[C@H]1c1cccs1>>N#CC=C=O.N=Cc1cccs1  188 ± 4  134 ± 4
O=C1CC(c2ccc(F)cc2)N1>>C=Cc1ccc(F)cc1.N=C=O  189 ± 4  39 ± 4
O=C1CC(C2CC2)N1>>C=CC1CC1.N=C=O  195 ± 2  47 ± 2
O=C1CC(C2CCC2)N1>>C=CC1CCC1.N=C=O  205 ± 3  50 ± 3
CC1CC(=O)N1>>C=CC.N=C=O  209 ± 2  49 ± 2
CC(=O)NC1CNC1=O>>C=CNC(C)=O.N=C=O  217 ± 3  27 ± 3
N#C[C@@H]1C(=O)N[C@@H]1C(F)(F)F>>N#CC=C=O.N=CC(F)(F)F  221 ± 3  143 ± 3
O=C1N[C@@H](OC(F)(F)F)[C@H]1Br>>FC(F)(F)O/C=C\Br.N=C=O  223 ± 3  48 ± 3
C[C@@H]1C(=O)N[C@@H]1CF>>C/C=C\CF.N=C=O  227 ± 2  50 ± 2
O=C1NCC1Cc1ccccc1>>C=CCc1ccccc1.N=C=O  233 ± 4  45 ± 4
CC(=O)N[C@@H]1C(=O)N[C@H]1S(C)(=O)=O>>CC(=O)N/C=C/S(C)(=O)=O.N=C=O  245 ± 4  33 ± 4
Nc1ccc(C2CNC2=O)cc1>>C=N.Nc1ccc(C=C=O)cc1  254 ± 4  155 ± 4
CC(C)(C)[C@@H]1C(=O)N[C@@H]1C(=O)O>>CC(C)(C)C=C=O.N=CC(=O)O  265 ± 4  151 ± 4
COCC1CC(=O)N1>>C=C=O.COCC=N  283 ± 2  152 ± 2
O=C1NCC1Oc1ccccc1>>C=N.O=C=COc1ccccc1  287 ± 4  203 ± 4